Reactions found by calculation (gas phase, no zero-point energy; products apart; closed-shell steps only)

C=C(C)[C@@H]1[CH:1]=C[C@H:2](SC)[CH:3]=[CH:4]1 → C=C(C)[C@@H]1[C@@H:1]2C=[C:2](SC)[CH2:3][C@H:4]12 (rearrangement): broken C2-H5; formed C1-C4, C3-H5; barrier 65 ± 1 kcal/mol, energy change +10 ± 1 kcal/mol

CS[C@H]1C=C[C@@H](C([CH3:3])=[CH2:4])[CH:2]=[CH:1]1 → CS[C@H]1C=C[C@H]2C(=[CH2:3])[CH2:4][C@@H:1]1[CH2:2]2 (rearrangement): broken C3-H5; formed C1-C4, C2-H5; barrier 72 ± 2 kcal/mol, energy change -9 ± 1 kcal/mol

C=C(C)[C@@H:2]1C=C[C@H](SC)[CH:1]=C1 → C=C(C)[C:2]1=C[CH2:1]C(SC)C=C1 ([1,3] hydrogen shift): broken C2-H3; formed C1-H3; barrier 106 ± 2 kcal/mol, energy change -3 ± 1 kcal/mol


[SiH3][C@@H:3]1[CH:1]=C[C@@H](c2ccncc2)C=[CH:2]1 → [SiH3][CH:3]=[C:1]=CC(C=[CH2:2])c1ccncc1 (rearrangement): broken C1-H4, C2-C3; formed C2-H4; barrier 125 ± 2 kcal/mol, energy change +33 ± 1 kcal/mol


CC([O:3][C@@H:2]1C=C[C@H](C(C)C)[CH:1]=C1)=[O:4] → CC(=[O:3])[O:4][C@@H:1]1C=[CH:2]C=C[C@@H]1C(C)C ([3,3] sigmatropic shift): broken C2-O3; formed C1-O4; barrier 42 ± 1 kcal/mol, energy change +1 ± 1 kcal/mol


CC([O:3][C@@H:2]1C=C[C@@H](B(O)O)[CH:1]=C1)=[O:4] → CC(=[O:3])[O:4][C@@H:1]1C=[CH:2]C=C[C@H]1B(O)O ([3,3] sigmatropic shift): broken C2-O3; formed C1-O4; barrier 39 ± 1 kcal/mol, energy change -2 ± 1 kcal/mol

CC(=O)O[C@@H]1C=C[C@@H](B(O)[OH:3])[CH:2]=[CH:1]1 → CC(=O)O[C@@H]1C=C[C@H]2B(O)[O:3][C@@H:1]1[CH2:2]2 (rearrangement): broken O3-H4; formed C1-O3, C2-H4; barrier 80 ± 1 kcal/mol, energy change -2 ± 1 kcal/mol


F[C@H]1[CH:1]=[CH:2][C@H:3](c2ccncc2)C=[CH:4]1 → F[C@H]1[C@H:1]2[CH2:2][C:3](c3ccncc3)=C[C@@H:4]12 (rearrangement): broken C3-H5; formed C1-C4, C2-H5; barrier 51 ± 1 kcal/mol, energy change +10 ± 1 kcal/mol

F[C@@H:2]1C=C[C@@H]([c:3]2ccnc[cH:4]2)[CH:1]=C1 → F[C:2]1=C[C@H:1]2[C@@H](C=C1)[C@:3]21C=CN=C[CH2:4]1 (rearrangement): broken C2-H5; formed C1-C3, C4-H5; barrier 55 ± 1 kcal/mol, energy change +31 ± 1 kcal/mol


CP(C)[C@H]1C=C[C@@H:1]([C@H:2]2C[O:3]2)C=C1 → CP(C)C1C=C[C:1](=[CH:2]C[OH:3])C=C1 (rearrangement): broken C1-H4, C2-O3; formed O3-H4; barrier 60 ± 1 kcal/mol, energy change -19 ± 1 kcal/mol

CP(C)[C@H]1C=C[C@@H]([C@@H:1]2[CH2:2][O:3]2)C=C1 → CP(C)[C@H]1C=C[C@@H]([CH2:1][CH:2]=[O:3])C=C1 (rearrangement): broken C1-O3, C2-H4; formed C1-H4; barrier 60 ± 2 kcal/mol, energy change -22 ± 1 kcal/mol

CP(C)[C@H]1[CH:2]=[CH:1][C@@H:4]([C@H]2CO2)C=[CH:3]1 → CP(C)[C@H]1[C@H:2]2[CH2:1][C:4]([C@H]3CO3)=C[C@@H:3]12 (rearrangement): broken C4-H5; formed C1-H5, C2-C3; barrier 66 ± 1 kcal/mol, energy change +12 ± 1 kcal/mol

CP(C)[C@H]1C=C[C@@H]([C@H:3]2C[O:4]2)[CH:2]=[CH:1]1 → CP(C)[C@H]1C=C[C@@H]2[C@@H:2]3[C@H:1]1[C@:3]23C[OH:4] (rearrangement): broken C3-O4, C3-H5; formed C1-C3, C2-C3, O4-H5; barrier 72 ± 1 kcal/mol, energy change +13 ± 1 kcal/mol


C[N:3]([C@@H:2]1C=C[C@@H](C#N)[CH:1]=C1)[CH3:4] → C[N:3]=[CH2:4].N#CC1C=C[CH:2]=C[CH2:1]1 (fragmentation): broken C2-N3, C4-H5; formed C1-H5; barrier 57 ± 1 kcal/mol, energy change +13 ± 1 kcal/mol


C[C@H]1C=C[C@H:2]([O:3][CH3:4])C=[CH:1]1 → CC1C=C[CH:2]=C[CH2:1]1.[O:3]=[CH2:4] (loss of formaldehyde): broken C2-O3, C4-H5; formed C1-H5; barrier 46 ± 1 kcal/mol, energy change +10 ± 1 kcal/mol


C[Si](C)(C)[C@H]1C=C[C@@H:1]([N+:3](=O)[O-:4])C=[CH:2]1 → C[Si](C)(C)[C@H]1C=C[CH:1]=C[C@H:2]1[O:4][N:3]=O ([2,3] sigmatropic shift): broken C1-N3; formed C2-O4; barrier 34 ± 1 kcal/mol, energy change +4 ± 1 kcal/mol

C[Si](C)(C)[C@H]1C=C[C@@H:1]([N+:2]([O-])=[O:3])C=C1 → C[Si](C)(C)[C@H]1C=C[C@@H:1]([O:3][N:2]=O)C=C1 ([1,2] shift of a group): broken C1-N2; formed C1-O3; barrier 41 ± 1 kcal/mol, energy change +2 ± 1 kcal/mol


NC[C@@H:3]1C=[CH:4][C@@H](CC(=O)O)[CH:1]=[CH:2]1 → NC[C:3]1=C[C@@H:4]2[C@@H](CC(=O)O)[C@@H:1]2[CH2:2]1 (rearrangement): broken C3-H5; formed C1-C4, C2-H5; barrier 67 ± 1 kcal/mol, energy change +11 ± 1 kcal/mol

O=C(O)C[C@H]1C=C[C@H:1]([CH2:2][NH2:3])C=C1 → O=C(O)CC1C=C[CH2:1]C=C1.[CH2:2]=[NH:3] (fragmentation): broken C1-C2, N3-H4; formed C1-H4; barrier 100 ± 1 kcal/mol, energy change +24 ± 1 kcal/mol


CC(C)(C)[C@@H]1C=C[C@H]([SH:3])[CH:1]=[CH:2]1 → CC(C)(C)[C@@H]1C=C[C@H]2[CH2:1][C@@H:2]1[S:3]2 (rearrangement): broken S3-H4; formed C1-H4, C2-S3; barrier 58 ± 2 kcal/mol, energy change +8 ± 1 kcal/mol


C[C:3](C1C=C[CH2:2]C=[CH:1]1)=[O:4] → C[C@:3]1([OH:4])[C@H]2C=C[CH:2]=C[C@H:1]21 (rearrangement): broken C2-H5; formed C1-C3, O4-H5; barrier 41 ± 1 kcal/mol, energy change +13 ± 1 kcal/mol

C[C:3](=O)[CH:2]1C=C[CH2:1]C=C1 → C[CH:3]=O.c1c[cH:2]cc[cH:1]1 (loss of acetaldehyde): broken C1-H4, C2-C3; formed C3-H4; barrier 51 ± 1 kcal/mol, energy change -7 ± 1 kcal/mol

CC(=O)[CH:3]1C=[CH:4]C[CH:1]=[CH:2]1 → CC(=O)[C:3]1=C[C@@H:4]2C[C@@H:1]2[CH2:2]1 (rearrangement): broken C3-H5; formed C1-C4, C2-H5; barrier 59 ± 1 kcal/mol, energy change +7 ± 1 kcal/mol

CC([CH:1]1C=CCC=C1)=[O:2] → CC(=[C:1]1C=CCC=C1)[OH:2] ([1,3] hydrogen shift): broken C1-H3; formed O2-H3; barrier 64 ± 1 kcal/mol, energy change +2 ± 1 kcal/mol

O=[C:3]([CH:2]1C=CC[CH:1]=C1)[CH3:4] → C1=C[CH:2]=C[CH2:1]C1.O=[C:3]=[CH2:4] (loss of ketene): broken C2-C3, C4-H5; formed C1-H5; barrier 70 ± 1 kcal/mol, energy change +28 ± 1 kcal/mol